Loss of ketene, calculated (electronic energies, gas phase; products apart; closed-shell steps only; from a machine-learned potential, ±0.03 eV)

(barrier, reaction energy; eV)
CC(=O)N1CC(C)C1=S → C=C=O.CC1CN=C1S: 2.32, +2.24
CC(=O)C(C)(C)S → C=C=O.CC(C)S: 3.93, +1.26
CC(=O)OC1CC(=O)NC1=O → C=C=O.O=C1CC(O)C(=O)N1: 3.31, +1.65
CC(=O)/C(O)=C1/CCS1 → C=C=O.O/C=C1\CCS1: 3.53, +1.75
C=C(O)N(S)CO → C=C=O.OCNS: 1.81, +0.70
C#COC(C)(N)CC → C=C=O.CCC(C)=N: 0.53, -0.63